Substituent effects on [R]c1cc(=O)[nH]c(=O)[nH]1, calculated (electronic energies, gas phase; closed-shell steps only; lowest routes found; machine-learned potential)

R = fluoro: O=c1cc(F)[nH]c(=O)[nH]1 → O=C1CC(F)=NC(=O)N1

barrier, kcal/mol
O=c1cc(C2CC2)[nH]c(=O)[nH]1 → O=C1CC(C2CC2)=NC(=O)N1: 83.7 ± 0.8
O=c1cc[nH]c(=O)[nH]1 → O=C1CC=NC(=O)N1: 84.5 ± 0.6
CCc1cc(=O)[nH]c(=O)[nH]1 → CCC1=NC(=O)NC(=O)C1: 84.9 ± 0.7
Cc1cc(=O)[nH]c(=O)[nH]1 → CC1=NC(=O)NC(=O)C1: 85.4 ± 0.6
NCc1cc(=O)[nH]c(=O)[nH]1 → NCC1=NC(=O)NC(=O)C1: 85.7 ± 0.7
O=c1cc(C2CCC2)[nH]c(=O)[nH]1 → O=C1CC(C2CCC2)=NC(=O)N1: 86.0 ± 0.8
CS(=O)(=O)c1cc(=O)[nH]c(=O)[nH]1 → CS(=O)(=O)C1=NC(=O)NC(=O)C1: 86.0 ± 0.9
CC(C)c1cc(=O)[nH]c(=O)[nH]1 → CC(C)C1=NC(=O)NC(=O)C1: 86.2 ± 0.8
O=c1cc(-c2ccc(C(F)(F)F)cc2)[nH]c(=O)[nH]1 → O=C1CC(c2ccc(C(F)(F)F)cc2)=NC(=O)N1: 86.5 ± 1.3
C=C(C)c1cc(=O)[nH]c(=O)[nH]1 → C=C(C)C1=NC(=O)NC(=O)C1: 86.7 ± 0.8
O=c1cc(F)[nH]c(=O)[nH]1 → O=C1CC(F)=NC(=O)N1: 87.0 ± 0.6
O=c1cc(CCl)[nH]c(=O)[nH]1 → O=C1CC(CCl)=NC(=O)N1: 87.4 ± 0.7
C=CCc1cc(=O)[nH]c(=O)[nH]1 → C=CCC1=NC(=O)NC(=O)C1: 87.7 ± 0.8
CSc1cc(=O)[nH]c(=O)[nH]1 → CSC1=NC(=O)NC(=O)C1: 87.8 ± 0.7
C=Cc1cc(=O)[nH]c(=O)[nH]1 → C=CC1=NC(=O)NC(=O)C1: 87.9 ± 0.7
COCc1cc(=O)[nH]c(=O)[nH]1 → COCC1=NC(=O)NC(=O)C1: 87.9 ± 0.8
O=c1cc(C(F)F)[nH]c(=O)[nH]1 → O=C1CC(C(F)F)=NC(=O)N1: 88.1 ± 0.8
O=c1cc(Oc2ccccc2)[nH]c(=O)[nH]1 → O=C1CC(Oc2ccccc2)=NC(=O)N1: 88.4 ± 1.1
O=c1cc(O)[nH]c(=O)[nH]1 → O=C1CC(O)=NC(=O)N1: 88.6 ± 0.6
O=c1cc(OC(F)(F)F)[nH]c(=O)[nH]1 → O=C1CC(OC(F)(F)F)=NC(=O)N1: 89.1 ± 0.9
COc1cc(=O)[nH]c(=O)[nH]1 → COC1=NC(=O)NC(=O)C1: 89.2 ± 0.7
O=c1cc(-c2ccco2)[nH]c(=O)[nH]1 → O=C1CC(c2ccco2)=NC(=O)N1: 90.1 ± 0.9
COC(=O)c1cc(=O)[nH]c(=O)[nH]1 → COC(=O)C1=NC(=O)NC(=O)C1: 92.4 ± 0.9